Lowest calculated barriers found (gas phase, electronic energies; products apart; closed-shell steps only; ±0.3 kcal/mol)

Start: CPCCF
  C=CPC.F   barrier 62.4 kcal/mol; ΔE = +13.0 kcal/mol  (loss of hydrogen fluoride)
  C=C.CPF   barrier 62.6 kcal/mol; ΔE = +4.2 kcal/mol  (loss of ethylene)
  CP1CC1.F   barrier 66.0 kcal/mol; ΔE = +8.3 kcal/mol  (loss of hydrogen fluoride)
  C[PH]1(F)CC1   barrier 68.6 kcal/mol; ΔE = +9.1 kcal/mol
  C=PC.CF   barrier 85.9 kcal/mol; ΔE = +26.2 kcal/mol  (loss of fluoromethane)
  CPC(C)F   barrier 87.1 kcal/mol; ΔE = -1.0 kcal/mol